Isomers, calculated energies in kcal/mol (gas phase, electronic energies; best shapes found)

isomer,energy
C#CC(=S)C=N,0.0
C#CC(=S)N=C,4.5 ± 0.4
C#CC1(S)C=N1,28.0 ± 0.4
C#CC12CN1S2,38.0 ± 0.4

isomer,energy
FCN=C=S,0.0
N#CSCF,6.9 ± 0.4
F/C=N/C=S,12.7 ± 0.3
C=NC(F)=S,14.2 ± 0.4
FC1N=C1S,32.5 ± 0.3
FCC1=NS1,40.5 ± 0.3

isomer,energy
C/C=C(\Cl)SC=O,0.0
C[C@H]1S[C@]1(Cl)C=O,1.8 ± 0.5
C[C@@H]1O[C@H](Cl)C1=S,17.1 ± 0.5
C[C@@H]1O[C@@]1(Cl)C=S,22.8 ± 0.5
CC1=C(Cl)C(S)O1,23.1 ± 0.5
CC1OC(S)=C1Cl,24.8 ± 0.5
C[C@@H]1O[C@H]2S[C@@]12Cl,24.9 ± 0.5

isomer,energy
C/N=C1\CCC1C(=C=O)C=O,0.0
C/N=C1/CCC1C(=C=O)C=O,1.5 ± 0.8
C/N=C1/[C@@H]2C[C@H]1OCC2=C=O,19.1 ± 0.8
C=CC1=CC(=C=O)CON1C,37.7 ± 0.8
CN1OCC(=C=O)C2CC=C21,51.6 ± 0.8

isomer,energy
CC1=CC=C(N)OC1,0.0
C=C1C=CC(N)OC1,6.9 ± 0.6
C=C1CO[C@@]2(N)C[C@@H]12,20.4 ± 0.6
C=C(/C=C\C=N)CO,20.6 ± 0.6
CC1=C[C@@H]2N[C@@H]2OC1,23.2 ± 0.6
C=C1CO[C@@H]2N[C@@H]2C1,26.4 ± 0.6
C1=C2CNC(C1)OC2,53.9 ± 0.6

isomer,energy
O=NOCN=C=S,0.0
O=[N+]([O-])CN=C=S,1.6 ± 0.5
[O-]N(O)/C=N\C#[S+],10.5 ± 0.5
[O-]N(O)/C=N/C#[S+],12.4 ± 0.5
C=NC(=S)ON=O,14.6 ± 0.5
C=[N+]([O-])OSC#N,34.9 ± 0.5

isomer,energy
C[C@@H]1CC[C@]2(CO)CON1C2,0.0
CC[C@@H]1C[C@@]2(CNOC2)CO1,7.4 ± 0.8
C/C=C/CC1(CO)CNOC1,16.9 ± 0.8

isomer,energy
CC1=C(Cl)C(O)CC1,0.0
CC1(O)CCC=C1Cl,0.7 ± 0.6
CC/C=C(/Cl)C(C)=O,6.8 ± 0.6
CC(=O)CC/C=C/Cl,7.1 ± 0.6
C[C@@]12CCC[C@]1(Cl)O2,7.7 ± 0.6

isomer,energy
CC1=N[C@H](C)O[C@H](N)C1,0.0
C[C@H]1CC(=N)C[C@@H](N)O1,1.0 ± 0.6
C=C1C[C@@H](N)O[C@@H](C)N1,7.5 ± 0.6
C=C(C)NC(C)OC=N,15.4 ± 0.6
C=C(CC=N)NC(C)O,19.5 ± 0.6
C=COC(N)CC(=C)N,25.3 ± 0.6

isomer,energy
CC(O)(/C=C/C=C/S)NCl,0.0
C[C@@](O)(NCl)[C@@H]1C[C@H]2S[C@@H]12,5.0 ± 0.7
C[C@@](O)(NCl)[C@@H]1C=C[C@H]1S,10.0 ± 0.7
C[C@]1(O)[C@H]2[C@H](S)C[C@H]2N1Cl,11.0 ± 0.7